Lowest calculated barriers found (gas phase, electronic energies; reactants and products apart; closed-shell steps only; machine-learned potential)

reaction, barrier, reaction energy (kJ/mol)
CCC(C)P(N)OC>>CCC(C)P=N.CO  224 ± 2  179 ± 2
CCC(C)P(N)OC>>C/C=C/C.COPN  272 ± 2  119 ± 2
CCC(C)P(N)OC>>CC/C(C)=P/N.CO  275 ± 2  156 ± 2
COC(=C=S)C(N)O>>CO/C(=C\N)C(O)=S  124 ± 2  -116 ± 2
COC(=C=S)C(N)O>>COC#CS.NC=O  142 ± 3  75 ± 2
COC(=C=S)C(N)O>>C=[O+]/C(=C/[S-])C(N)O  170 ± 2  86 ± 9
COC(=C=S)C(N)O>>COC(=C=S)C=O.N  174 ± 3  37 ± 2
COC(=C=S)C(N)O>>C=O.NC(O)C#CS  229 ± 2  98 ± 2
COC(=C=S)C(N)O>>COC(=C=S)C=N.O  237 ± 2  40 ± 2
N=C(F)C(F)Cl>>F.N#CC(F)Cl  243 ± 2  37 ± 2
N=C(F)C(F)Cl>>F[C@H]1N[C@]1(F)Cl  303 ± 2  93 ± 2
N=C(F)C(F)Cl>>N/C(F)=C(/F)Cl  304 ± 2  53 ± 2
N=C(F)C(F)Cl>>F.N=C=C(F)Cl  306 ± 2  164 ± 2
N=C(F)C(F)Cl>>F/C=C(\F)NCl  309 ± 9  164 ± 2
N=C(F)C(F)Cl>>FC1(F)NC1Cl  320 ± 2  76 ± 2
N=C(F)C(F)Cl>>FC(F)Cl.[C-]#[NH+]  431 ± 2  103 ± 2
CC1=C(C)C(C)P(C)C1>>CC1=C(C)C(C)=[PH](C)C1  301 ± 3  166 ± 3
CC1=C(C)C(C)P(C)C1>>C.CC1=C(C)C=P(C)=C1  334 ± 3  58 ± 3
CC1=C(C)C(C)P(C)C1>>C[C@H]1CP(C)[C@@H]2C[C@]12C  359 ± 9  47 ± 3
N/C([O-])=C\c1ccccc1>>[NH-]/C(O)=C\c1ccccc1  155 ± 3  47 ± 3
N/C([O-])=C\c1ccccc1>>C=C/C=C\C=C=CC(=N)[O-]  385 ± 3  248 ± 3
C=C(C)CCN(N)CC>>CCN1CCC(C)(C)N1  245 ± 3  -68 ± 3
C=C(C)CCN(N)CC>>C=C(C)CN.C=NCC  381 ± 9  3 ± 3
CC1(C)CC1=C=C=O>>CC1(C)C=C1C#CO  370 ± 2  126 ± 1
CNC(SBr)C(=S)S>>C/N=C\C(=S)S.SBr  160 ± 2  107 ± 2
CNC(SBr)C(=S)S>>CN1C(SBr)C1(S)S  217 ± 2  90 ± 2
CNC(SBr)C(=S)S>>C=N.SC(S)=CSBr  235 ± 2  113 ± 2
CNC(SBr)C(=S)S>>S[C-]1[SH+]CNC1SBr  247 ± 3  175 ± 2
O=CCC#CO.ON(O)CBr>>O=C=CCC=O.ON(O)CBr  86 ± 3  -130 ± 3
C=C(C)O[C@H]1C[C@H]1C>>CC(C)=O.CC1C=C1  271 ± 1  128 ± 1
NC(=O)C1CCN=N1>>N#N.NC(=O)C1CC1  163 ± 2  -122 ± 2
NC(=O)C1CCN=N1>>N=C(O)C1CCN=N1  202 ± 2  55 ± 2
NC(=O)C1CCN=N1>>N[C@]1(O)[C@H]2CC=NN21  218 ± 2  150 ± 2
NC(=O)C1CCN=N1>>C1=NNCC1.N=C=O  257 ± 2  71 ± 2
NC(=O)C1CCN=N1>>N/C(O)=C1/CCN=N1  270 ± 2  74 ± 2
NC(=O)C1CCN=N1>>C1=NN=CC1.NC=O  270 ± 2  94 ± 2
C=C(OC)N(N)C(Cl)CC>>CCC(=O)N(N)C(Cl)CC  296 ± 3  -140 ± 3
C=C(OC)N(N)C(Cl)CC>>C#CN(N)C(Cl)CC.CO  354 ± 3  191 ± 3